Computed activation energies (electronic energies, gas phase; relative to separate molecules; closed-shell steps only; machine-learned potential)

C/C(O)=C(\Cl)C(C)(C)C1=NC1
→ C/N=C1\OC(C)=C(Cl)C1(C)C: activation energy 44.3 ± 0.8 kcal/mol
→ C.CC(=O)/C(Cl)=C(\C)C1=NC1: activation energy 65.3 ± 0.8 kcal/mol  (loss of methane)
→ C=C=C(Cl)C(C)(C)C1=NC1.O: activation energy 79.6 ± 0.8 kcal/mol  (loss of water)
→ C.CC(C)(C(Cl)=C=O)C1=NC1: activation energy 91.7 ± 0.8 kcal/mol  (loss of methane)
→ C/C(O)=C\Cl.C=C(C)C1=NC1: activation energy 107.8 ± 0.8 kcal/mol

* * *

NCOC(N)Br.OC(F)C=S
→ N[C@@H](Br)OCNSC[C@@H](O)F: activation energy 42.3 ± 0.8 kcal/mol  (addition)

* * *

C#N.C=CCC1CO1
→ N=CC/C=C/C1CO1: activation energy 35.5 ± 0.6 kcal/mol  (addition)
→ C=NC/C=C/C1CO1: activation energy 43.2 ± 0.6 kcal/mol  (addition)
→ C=CCC(O)CC#N: activation energy 58.4 ± 0.6 kcal/mol
→ C1=NC[C@@H]1C[C@H]1CO1: activation energy 79.9 ± 0.6 kcal/mol  ([2+2] cycloaddition)

* * *

C[SiH2]C/C=C/N(C)C
→ C=CCN(C)C.C=[SiH2]: activation energy 67.8 ± 0.6 kcal/mol
→ C[NH+](C)[CH-]C1C[SiH2]C1: activation energy 81.8 ± 0.6 kcal/mol
→ C.CN(C)/C=C/C=[SiH2]: activation energy 94.8 ± 0.6 kcal/mol  (loss of methane)
→ CN(C)/C=C/[SiH](C)C: activation energy 99.6 ± 0.6 kcal/mol
→ CC[SiH2]/C=C/N(C)C: activation energy 104.6 ± 0.7 kcal/mol

* * *

C=CC=C.CC1CO1
→ C/C=C\C[C@@H]1O[C@H]1C: activation energy 55.9 ± 0.3 kcal/mol  (addition)
→ C/C=C\CC1(C)CO1: activation energy 55.9 ± 0.3 kcal/mol  (addition)
→ C/C=C\CCC1CO1: activation energy 59.4 ± 2.0 kcal/mol  (addition)
→ C=C[C@@H]1C[C@@H](C)CO1: activation energy 62.8 ± 2.0 kcal/mol

* * *

N[C@@H](C=O)[C@]12C[C@H]1N2
→ C=CC(=N)C(N)C=O: activation energy 32.0 ± 0.6 kcal/mol
→ C=C(C=N)C(N)C=O: activation energy 32.9 ± 0.6 kcal/mol
→ N[C@@H](C=O)[C@@H]1CC=N1: activation energy 55.5 ± 0.6 kcal/mol
→ N/C(=C/O)[C@]12C[C@H]1N2: activation energy 75.2 ± 0.6 kcal/mol  ([1,3] hydrogen shift)
→ N[C@H]1[C@@H](O)N2[C@@H]3C[C@@]132: activation energy 85.4 ± 0.6 kcal/mol

* * *

C#CC1CO1.C=CO
→ C=C(CC=O)C1CO1: activation energy 25.4 ± 0.3 kcal/mol  (addition)
→ O=CC/C=C/C1CO1: activation energy 26.3 ± 0.3 kcal/mol  (addition)
→ CC(O)C=C=C1CO1: activation energy 39.1 ± 0.3 kcal/mol  (addition)
→ C=CO/C=C/C1CO1: activation energy 51.7 ± 0.3 kcal/mol  (addition)

* * *

CC(=O)NC1CO1.CN(C)C
→ CC(=O)N[C]CO.CN(C)C: activation energy 41.2 ± 0.8 kcal/mol
→ C=C([O-])NC(C)=O.C[NH+](C)C: activation energy 60.2 ± 2.1 kcal/mol

* * *

CNC(=O)C=O
→ C/N=C(/O)C=O: activation energy 51.4 ± 0.4 kcal/mol  ([1,3] hydrogen shift)
→ C/N=C1\OC1O: activation energy 53.0 ± 0.4 kcal/mol
→ CN1C(=O)C1O: activation energy 55.7 ± 0.4 kcal/mol
→ CN[C]O.[C-]#[O+]: activation energy 60.9 ± 0.4 kcal/mol  (loss of carbon monoxide)
→ COC(=N)C=O: activation energy 76.0 ± 0.4 kcal/mol  ([1,3] shift of a group)

* * *

CS.O=[N+]([O-])C1CO1
→ C[SH+]CC=O.O=N[O-]: activation energy 24.1 ± 0.6 kcal/mol
→ CSON(O)C1CO1: activation energy 35.0 ± 0.6 kcal/mol  (addition)
→ C[S-].O=[N+](O)C1CO1: activation energy 40.5 ± 2.1 kcal/mol  (hydrogen transfer between molecules)
→ CON(OS)C1CO1: activation energy 80.9 ± 2.1 kcal/mol

* * *

C#[N+][O-].c1ccc(C2CO2)cc1
→ [CH]N1OCC(c2ccccc2)O1: activation energy 59.2 ± 0.8 kcal/mol

* * *

OCOC/C=C\Cl
→ C=CCCl.O=CO: activation energy 47.3 ± 0.5 kcal/mol  (loss of formic acid)
→ C=O.OC/C=C\Cl: activation energy 48.5 ± 0.5 kcal/mol  (loss of formaldehyde)
→ ClC1CCOCO1: activation energy 70.9 ± 0.5 kcal/mol